Calculated reaction path (gas phase, no zero-point energy; ±0.6 kcal/mol)

C=C(S)N(C)SC → C=C([S-])[NH+](C)SC ([1,3] hydrogen shift)

Start (Å)
C -0.103 0.592 -1.989
C -0.297 0.886 -0.697
S -1.385 2.228 -0.298
N 0.252 0.199 0.407
C 0.919 0.993 1.441
S 1.067 -1.270 0.081
C -0.337 -2.384 0.162
H 0.623 -0.149 -2.286
H -0.686 1.095 -2.742
H -2.024 1.601 0.698
H 1.892 1.366 1.108
H 0.296 1.843 1.702
H 1.062 0.364 2.315
H -0.792 -2.351 1.149
H 0.050 -3.383 -0.033
H -1.064 -2.124 -0.603

Saddle point (Å), 27.1 kcal/mol above the start
C 0.275 0.810 -1.787
C -0.388 0.853 -0.632
S -1.880 1.526 -0.059
N 0.114 0.197 0.616
C 1.177 0.992 1.259
S 0.628 -1.466 0.473
C -0.958 -2.162 0.018
H 1.211 0.273 -1.861
H -0.120 1.297 -2.664
H -1.080 0.586 1.037
H 2.079 0.987 0.650
H 0.805 2.009 1.356
H 1.385 0.568 2.239
H -1.681 -2.033 0.821
H -0.777 -3.222 -0.148
H -1.322 -1.705 -0.901

Product (Å), +15.6 kcal/mol from the start
C 0.156 0.785 -1.674
C -0.557 0.884 -0.540
S -2.018 1.593 -0.066
N 0.084 0.219 0.691
C 1.196 1.041 1.232
S 0.617 -1.465 0.527
C -0.915 -2.137 -0.115
H 1.085 0.234 -1.715
H -0.213 1.258 -2.569
H -0.708 0.263 1.347
H 2.015 1.012 0.520
H 0.816 2.052 1.332
H 1.506 0.639 2.192
H -1.706 -2.092 0.627
H -0.689 -3.175 -0.350
H -1.200 -1.603 -1.018

Changing bonds at start, saddle and product (Å; atoms numbered as listed): S3-H10 1.34, 1.65, 2.34; N4-H10 2.69, 1.32, 1.03


NC1OC(O)=C/C1=C/F → N=C/C(C=C(O)O)=C\F

Start (Å)
N 0.014 1.303 1.456
C 0.469 0.117 0.832
O 1.403 0.386 -0.285
C 0.769 0.022 -1.419
O 1.422 0.301 -2.548
C -0.425 -0.571 -1.263
C -0.658 -0.645 0.166
C -1.652 -1.240 0.820
F -1.693 -1.240 2.166
H 0.778 1.864 1.802
H -0.561 1.853 0.833
H 1.040 -0.475 1.541
H 2.255 0.718 -2.308
H -1.055 -0.932 -2.053
H -2.480 -1.763 0.368

Saddle point (Å), 22.3 kcal/mol above the start
N 0.060 1.519 1.130
C 0.082 0.231 1.259
O 1.771 0.142 -0.491
C 0.862 0.066 -1.349
O 1.167 0.323 -2.653
C -0.472 -0.236 -1.061
C -0.649 -0.606 0.319
C -1.405 -1.589 0.842
F -1.550 -1.699 2.183
H 0.616 2.115 1.717
H -0.315 1.872 0.254
H 0.550 -0.176 2.145
H 2.117 0.484 -2.652
H -1.191 -0.464 -1.828
H -2.011 -2.287 0.288

Product (Å), -0.2 kcal/mol from the start
N 1.019 0.961 1.441
C 0.071 0.117 1.603
O 1.450 1.254 -1.111
C 0.537 0.414 -1.578
O 0.550 0.367 -2.927
C -0.357 -0.360 -0.925
C -0.622 -0.537 0.495
C -1.611 -1.389 0.840
F -1.943 -1.631 2.119
H 1.376 1.307 2.325
H 1.407 1.255 -0.111
H -0.273 -0.161 2.596
H 1.224 0.987 -3.215
H -0.981 -0.943 -1.587
H -2.216 -1.946 0.141

Changing bonds at start, saddle and product (Å; atoms numbered as listed): N1-H11 1.01, 1.02, 1.63; C2-O3 1.48, 2.43, 3.25; O3-H11 2.69, 2.81, 1.00